[R]CN(C)[N+](=O)[O-] ([1,3] shift of a group): computed barriers against R (electronic energies, gas phase; closed-shell steps only; lowest routes found)

R = tert-butyl: CN(CC(C)(C)C)[N+](=O)[O-] → C/N=[N+](\[O-])OCC(C)(C)C

| R | barrier (kJ/mol) | reaction energy (kJ/mol) |
|---|---|---|
| 4-fluorophenyl | 263 ± 4 | 47 ± 4 |
| benzyl | 285 ± 4 | 56 ± 4 |
| 4-aminophenyl | 267 ± 4 | 51 ± 4 |
| trifluoromethoxy | 288 ± 3 | 50 ± 3 |
| hydroxy | 250 ± 2 | 41 ± 2 |
| methoxy | 232 ± 2 | 47 ± 2 |
| H | 292 ± 2 | 52 ± 2 |
| methoxycarbonyl | 307 ± 3 | 60 ± 3 |
| ethyl | 287 ± 2 | 50 ± 2 |
| tert-butyl | 280 ± 3 | 48 ± 3 |
| aminomethyl | 285 ± 2 | 49 ± 2 |
| oxiranyl | 289 ± 3 | 55 ± 3 |
| cyano | 293 ± 2 | 56 ± 2 |
| chloro | 309 ± 2 | 56 ± 2 |
| methyl | 282 ± 2 | 49 ± 2 |
| methylsulfonyl | 289 ± 3 | 65 ± 3 |
| cyanomethyl | 293 ± 3 | 55 ± 3 |
| bromo | 314 ± 2 | 59 ± 2 |